Calculated barriers (electronic energies, gas phase; relative to separate molecules; closed-shell steps only; machine-learned potential)

C[N:1](C(F)=[O:2])/[C:3](=C/S)[OH:4] → C/[N:1]=C(\F)[OH:2].SC=[C:3]=[O:4] (fragmentation): broken N1–C3, O4–H5; formed O2–H5; barrier 30.6 ± 0.7 kcal/mol


C=[N:1][O:2][P:3](C=S)C(C)N → C=[N:1][P:3](C=S)(C(C)N)=[O:2] ([1,2] shift of a group): broken N1–O2; formed N1–P3; barrier 29.4 ± 2.1 kcal/mol

C=NO[P:1](C=[S:2])[CH:3](N)[CH3:4] → C=NO/[P:1]=C/[SH:2].N[CH:3]=[CH2:4] (fragmentation): broken P1–C3, C4–H5; formed S2–H5; barrier 30.5 ± 0.6 kcal/mol

CC(P(C=S)O[N:2]=[CH2:1])[NH2:3] → CC1P(C=S)O[NH:2][CH2:1][NH:3]1 (rearrangement): broken N3–H4; formed C1–N3, N2–H4; barrier 49.7 ± 0.6 kcal/mol

CC(N)P(O[N:2]=[CH2:1])[CH:3]=[S:4] → CC(N)P1#[C:3][S:4][N:2]([CH3:1])O1 (rearrangement): broken C3–H5; formed C1–H5, N2–S4; barrier 58.6 ± 2.1 kcal/mol


C[CH:3](/C(Cl)=[CH:4]/C=N)[CH2:2][CH3:1] → C/[CH:3]=C(\Cl)[CH2:4]C=N.[CH2:1]=[CH2:2] (loss of ethylene): broken C1–H5, C2–C3; formed C4–H5; barrier 62.4 ± 0.6 kcal/mol

CCC(C)/[C:1](Cl)=C/C=[NH:2] → CC[C@H](C)[C@@:1]1(Cl)C=C[NH:2]1 (ring closure (ring of 4)): formed C1–N2; barrier 63.4 ± 0.6 kcal/mol

CC(C[CH3:1])/[C:2](Cl)=[CH:3]/C=N → C[C@H]1C[CH2:1][C@:2]1(Cl)[CH2:3]C=N (rearrangement): broken C1–H4; formed C1–C2, C3–H4; barrier 100.9 ± 0.6 kcal/mol

CCC([CH3:1])/[C:2](Cl)=C/C=[NH:3] → CC[C@@H]1[CH2:1][C@@:2]1(Cl)/C=C/[NH2:3] (rearrangement): broken C1–H4; formed C1–C2, N3–H4; barrier 101.7 ± 0.7 kcal/mol


C1C[C:2](=[S:1])[CH2:3]N1 → C1C[C@@H:2]2[S:1][C@@H:3]2N1 (rearrangement): broken C3–H4; formed S1–C3, C2–H4; barrier 38.6 ± 0.5 kcal/mol

C1C(=[S:1])[CH2:2][CH2:3][NH:4]1 → C(C([SH:1])=[CH2:2])[N:4]=[CH2:3] (rearrangement): broken C2–C3, N4–H5; formed S1–H5; barrier 51.1 ± 0.4 kcal/mol

S=C1C[NH:2]C[CH2:1]1 → [S-]C1=[CH:1]C[NH2+:2]C1 (hydrogen shift): broken C1–H3; formed N2–H3; barrier 53.9 ± 0.4 kcal/mol

C1NC[CH2:2]C1=[S:1] → C1NC[CH:2]=C1[SH:1] (rearrangement): broken C2–H3; formed S1–H3; barrier 55.3 ± 0.4 kcal/mol

C1C[NH:3]C[C:2]1=[S:1] → C1C[N:3]2C[C:2]12[SH:1] (rearrangement): broken N3–H4; formed S1–H4, C2–N3; barrier 68.1 ± 0.4 kcal/mol

C1C(=[S:1])[CH2:4][NH:3][CH2:2]1 → C(C([SH:1])=[CH2:4])[CH:2]=[NH:3] (rearrangement): broken C2–H5, N3–C4; formed S1–H5; barrier 69.1 ± 2.0 kcal/mol


CC1(S[PH:3][CH2:2][CH3:1])CC1 → CC1(S[P:3]=[CH2:2])CC1.[CH4:1] (loss of methane): broken C1–C2, P3–H4; formed C1–H4; barrier 91.4 ± 2.1 kcal/mol


C[C@@H]1CO[C:1](=[O:2])[C@:3]1([OH:4])[Br:5] → C[C@@H]1CO[C@:1]([OH:2])([Br:5])[C:3]1=[O:4] (rearrangement): broken C3–Br5, O4–H6; formed C1–Br5, O2–H6; barrier 30.1 ± 0.6 kcal/mol

C[C@@H]1COC(=O)[C@:1]1([OH:2])[Br:3] → CC1COC(=O)[C:1]1=[O:2].[BrH:3] (loss of hydrogen bromide): broken C1–Br3, O2–H4; formed Br3–H4; barrier 38.5 ± 0.7 kcal/mol

C[C@@H]1C[O:1][C:2](=O)[C@@:3]1(Br)[OH:4] → CC(C[OH:1])[C:3](Br)=[O:4].[O+]#[C-:2] (loss of carbon monoxide): broken O1–C2, C2–C3, O4–H5; formed O1–H5; barrier 61.5 ± 0.6 kcal/mol

C[C@@H:1]1COC(=O)[C@@:2]1(Br)[OH:3] → C[C:1]1=[C:2](Br)C(=O)OC1.[OH2:3] (loss of water): broken C1–H4, C2–O3; formed O3–H4; barrier 81.3 ± 0.6 kcal/mol

C[C@H]1[C@@](O)(Br)[C:3](=O)[O:2][CH2:1]1 → C[C@@H]([C@@](O)(Br)[CH:3]=O)[CH:1]=[O:2] (rearrangement): broken C1–H4, O2–C3; formed C3–H4; barrier 87.4 ± 0.6 kcal/mol


CC(C)[C:1](F)=[O:2].CCCO[CH2:3][F:4] → CCCO[CH2:3][O:2][C:1](F)(C(C)C)[F:4] (two become one): broken C3–F4; formed C1–F4, O2–C3; barrier 49.5 ± 0.8 kcal/mol


N[O:1][C:2](=O)C#[C:3]CF → N[O:1][C:3](=C=[C:2]=O)CF ([1,3] shift of a group): broken O1–C2; formed O1–C3; barrier 62.3 ± 0.6 kcal/mol

NOC(C#C[CH2:1]F)=[O:2] → NOC(=C=C=[CH:1]F)[OH:2] ([1,5] hydrogen shift): broken C1–H3; formed O2–H3; barrier 64.7 ± 0.6 kcal/mol

O=C(O[NH2:1])[C:2]#[C:3][CH2:4]F → [O-]C1=[C:2](/[CH:3]=[CH:4]\F)[NH2+:1]O1 (rearrangement): broken C4–H5; formed N1–C2, C3–H5; barrier 72.0 ± 0.6 kcal/mol